Calculated reactions, lowest barriers found (gas phase, electronic energies; reactants and products apart; closed-shell steps only)

From C=CC(=O)O.OON(O)C=S
* CC(OON(O)C=S)C(=O)O, barrier 48.2 ± 0.8 kcal/mol   energy change -16.8 ± 0.8 kcal/mol  (addition)
* O=C(O)CCON(C=S)OO, barrier 49.6 ± 0.8 kcal/mol   energy change -15.9 ± 0.8 kcal/mol  (addition)


From CC(=C=O)SS.C[C@@H]1C(Cl)[C@H]1C
* C[C@@H]1[C@H](Cl)[C@H]1CC(=O)[C@H](C)SS, barrier 58.6 ± 0.8 kcal/mol   energy change -26.9 ± 0.8 kcal/mol  (addition)
* C[C@@H]1C([C@@](C)(SS)C(=O)Cl)[C@H]1C, barrier 61.0 ± 0.8 kcal/mol   energy change -31.7 ± 0.8 kcal/mol
* C[C@@H]1[C@@H](Cl)[C@]1(C)C(=O)[C@@H](C)SS, barrier 62.2 ± 0.8 kcal/mol   energy change -28.5 ± 0.8 kcal/mol  (addition)
* C/C(SS)=C(\O)C[C@H]1[C@H](C)[C@@H]1Cl, barrier 71.2 ± 0.8 kcal/mol   energy change -19.3 ± 0.8 kcal/mol  (addition)


From CC1(Br)C=NC1
* C=N/C=C(\C)Br, barrier 35.3 ± 0.4 kcal/mol   energy change -5.8 ± 0.4 kcal/mol  (ring opening)
* CC1(CBr)C=N1, barrier 49.5 ± 2.0 kcal/mol   energy change 11.4 ± 0.4 kcal/mol
* Br.C=C1C=NC1, barrier 54.7 ± 0.4 kcal/mol   energy change 22.6 ± 0.4 kcal/mol  (loss of hydrogen bromide)
* Br.CC1=CN=C1, barrier 68.9 ± 2.0 kcal/mol   energy change 53.4 ± 0.5 kcal/mol  (loss of hydrogen bromide)
* C[C@@]12CN1[C@H]2Br, barrier 69.5 ± 0.4 kcal/mol   energy change 18.2 ± 0.4 kcal/mol


From C[C@@H]1NCS[C@H](S)C1=O
* CC(NCS)C(=O)C=S, barrier 42.4 ± 0.6 kcal/mol   energy change 20.8 ± 0.6 kcal/mol
* C=NC(C)C(=O)C(S)S, barrier 46.8 ± 0.6 kcal/mol   energy change 15.8 ± 0.6 kcal/mol
* C/C=N/CSC(S)C=O, barrier 62.5 ± 0.6 kcal/mol   energy change 17.8 ± 0.6 kcal/mol


From C=N[C@@H]1[C@@H](BC)[C@]12N=NC=C2O
* C=[N+]=CC12C[BH-](C)OC1=CN=N2, barrier 58.8 ± 0.8 kcal/mol   energy change 10.3 ± 0.8 kcal/mol
* C=NCC(BC)C1=NN=CC1=O, barrier 74.3 ± 0.8 kcal/mol   energy change -8.3 ± 0.8 kcal/mol
* C=N[C@@H]1[C@@H](BC)[C@]12N=[NH+][C-]=C2O, barrier 94.0 ± 0.9 kcal/mol   energy change 38.5 ± 0.8 kcal/mol  ([1,2] hydrogen shift)


From CCC#C/C(=C/C=S)N=N
* CCC=C=C=CC=S.N#N, barrier 14.4 ± 0.7 kcal/mol   energy change -43.6 ± 0.7 kcal/mol  (loss of nitrogen)
* CCC#CC1=CC([S-])[NH+]=N1, barrier 16.3 ± 0.7 kcal/mol   energy change 3.5 ± 0.7 kcal/mol  (ring closure (ring of 5))
* CCC#C/C(C=C=S)=N/N, barrier 25.1 ± 0.7 kcal/mol   energy change -4.0 ± 0.7 kcal/mol  ([1,5] hydrogen shift)


From C[C@@](N)(C=S)[C@H]1N[C@H]1S
* C[C@@]1(N)[C@@H](S)S[C@@H]2N[C@@H]21, barrier 29.4 ± 0.6 kcal/mol   energy change -17.7 ± 0.6 kcal/mol
* C[C@@](N)(C=S)[C@@H](N)C=S, barrier 35.7 ± 0.6 kcal/mol   energy change -13.6 ± 0.6 kcal/mol
* CC1(N)[CH-][SH+]SC2NC21, barrier 46.5 ± 0.6 kcal/mol   energy change 28.1 ± 0.6 kcal/mol
* CC(N)(C=S)[CH-]/[NH+]=C\S, barrier 47.6 ± 0.7 kcal/mol   energy change 14.3 ± 0.7 kcal/mol  (ring opening)


From CCCC(OCC)=C(C)C
* C=C.CCCC(=O)C(C)C, barrier 45.7 ± 0.4 kcal/mol   energy change 4.4 ± 0.4 kcal/mol  (loss of ethylene)
* C=C.CCCC(O)=C(C)C, barrier 68.5 ± 0.4 kcal/mol   energy change 15.7 ± 0.4 kcal/mol  (loss of ethylene)
* CCCC(=O)C(C)(C)CC, barrier 75.6 ± 0.5 kcal/mol   energy change -21.5 ± 0.4 kcal/mol  ([1,3] shift of a group)
* CC=O.CCCC=C(C)C, barrier 98.0 ± 0.5 kcal/mol   energy change 5.8 ± 0.4 kcal/mol  (loss of acetaldehyde)